Retro-[4+2] cycloaddition, calculated (gas phase, electronic energies; products apart; closed-shell steps only; ±3 kJ/mol)

(reaction energy; kJ/mol)
N=CCC1(S)ONC=CS1 | N=CC=S.N=CCC(=O)S | -96
CC1N=C=NC(=O)P1 | CC=P.N#CN=C=O | +3
CC1=NNCON1 | C=O.CC(=N)N=N | -2
CC1=C=C(CCl)OC(C)C1 | C=CC.CC#CC(=O)CCl | +27
CC1=C=C(CCl)OC(C)C1 | C=C(C)C#CCCl.CC=O | +25
O=C1OCN=NC1=S | C=NN=C=S.O=C=O | -123
NC1CCC=CN1S | C=C/C=N/S.C=CN | +147
CCCCC1=NCC=NC1 | C=CN=C.CCCCC#N | +97
O[C@@H]1CC[C@H]2SC=CC2=N1 | C=C.O/C=N\c1ccsc1 | +105
ClCC1=CCCCC1 | C=C.C=CC(=C)CCl | +196